Easiest reactions found, calculated (electronic energies, gas phase; products apart; closed-shell steps only)

**C=NCC1=NCCN(C)N1**
1. CN1CCN=C2CNCN21; barrier 43.4 ± 0.8 kcal/mol   ΔE = -10.1 ± 0.7 kcal/mol
2. C=NC.C=NCC(=N)N=C; barrier 45.8 ± 0.8 kcal/mol   ΔE = 21.2 ± 0.8 kcal/mol  (retro-[4+2] cycloaddition)
3. C=NCC1=NCC[NH+](C)[N-]1; barrier 56.1 ± 0.7 kcal/mol   ΔE = 22.9 ± 0.7 kcal/mol  ([1,2] hydrogen shift)
4. C=NCC(=N)NC/C=N\C; barrier 72.2 ± 0.8 kcal/mol   ΔE = -8.9 ± 0.7 kcal/mol

**BrCC1=CCC1**
1. C=CC(=C)CBr; barrier 36.3 ± 0.5 kcal/mol   ΔE = -9.0 ± 0.4 kcal/mol  (ring opening)

**C=C(Cl)P(C)C(C)NC**
1. C/C=N/C.C/P=C(/C)Cl; barrier 41.0 ± 0.6 kcal/mol   ΔE = 14.1 ± 0.6 kcal/mol
2. C/P=C(/C)Cl.C=CNC; barrier 50.8 ± 0.6 kcal/mol   ΔE = 18.6 ± 0.6 kcal/mol
3. C/P=C(\C)Cl.C=CNC; barrier 53.8 ± 0.6 kcal/mol   ΔE = 21.0 ± 0.6 kcal/mol
4. C#CP(C)C(C)NC.Cl; barrier 56.7 ± 0.6 kcal/mol   ΔE = 26.7 ± 0.6 kcal/mol  (loss of hydrogen chloride)
5. C[C@@H]1N(C)[C@@](C)(Cl)P1C; barrier 61.1 ± 0.7 kcal/mol   ΔE = -9.3 ± 0.7 kcal/mol

**C[C@@H]1OC[C@H]2N[C@@H]12**
1. CC1CC(=N)CO1; barrier 63.1 ± 2.1 kcal/mol   ΔE = -16.2 ± 0.5 kcal/mol
2. CC1[CH-][NH+]=CCO1; barrier 67.4 ± 2.1 kcal/mol   ΔE = 22.9 ± 0.5 kcal/mol  (ring opening)
3. C=C[C@@H]1N[C@@H]1CO; barrier 70.1 ± 0.5 kcal/mol   ΔE = 12.4 ± 0.5 kcal/mol
4. CC1=CC(N)CO1; barrier 72.3 ± 0.5 kcal/mol   ΔE = -14.5 ± 0.5 kcal/mol
5. C[C@@H]1OC=C[C@H]1N; barrier 72.9 ± 0.5 kcal/mol   ΔE = -12.5 ± 0.5 kcal/mol
6. CO[C@@H](C)[C@H]1C=N1; barrier 118.4 ± 0.5 kcal/mol   ΔE = 29.5 ± 0.5 kcal/mol

**NC1=C(Cl)OC(=O)C(N)N1**
1. N=CC(=O)OC(Cl)C(=N)N; barrier 46.6 ± 0.7 kcal/mol   ΔE = 2.2 ± 0.7 kcal/mol
2. NC1[N-]C([NH3+])=C(Cl)OC1=O; barrier 58.0 ± 0.7 kcal/mol   ΔE = 44.0 ± 0.7 kcal/mol  ([1,3] hydrogen shift)
3. N=CC(=O)OC(Cl)=C(N)N; barrier 65.2 ± 0.8 kcal/mol   ΔE = 10.3 ± 0.7 kcal/mol
4. N=C(N)C(=O)Cl.NC=C=O; barrier 69.7 ± 0.7 kcal/mol   ΔE = 26.0 ± 0.7 kcal/mol  (retro-[4+2] cycloaddition)

**COC1([SiH3])CC=CC1**
1. CO[SiH2]C1CC=CC1; barrier 48.0 ± 0.6 kcal/mol   ΔE = -40.8 ± 0.6 kcal/mol
2. CO.[SiH3]C1=CC=CC1; barrier 62.5 ± 0.6 kcal/mol   ΔE = 5.0 ± 0.6 kcal/mol  (loss of methanol)
3. [SiH3][C@@]12CC[C@@H](CO1)C2; barrier 66.6 ± 2.1 kcal/mol   ΔE = -17.0 ± 0.6 kcal/mol

**CN(CC(N)O)C(C)(C)C**
1. CN(CC=O)C(C)(C)C.N; barrier 41.9 ± 0.7 kcal/mol   ΔE = 12.8 ± 0.7 kcal/mol  (loss of ammonia)

**FC1(Cl)CCO1**
1. Cl.FC1=CCO1; barrier 46.2 ± 0.4 kcal/mol   ΔE = 29.9 ± 0.4 kcal/mol  (loss of hydrogen chloride)
2. C=C.O=C(F)Cl; barrier 55.8 ± 0.4 kcal/mol   ΔE = 2.6 ± 0.4 kcal/mol  (retro-[2+2] cycloaddition)
3. O=C(F)CCCl; barrier 60.8 ± 0.5 kcal/mol   ΔE = -29.2 ± 0.4 kcal/mol
4. ClC1=CCO1.F; barrier 62.6 ± 0.4 kcal/mol   ΔE = 27.6 ± 0.4 kcal/mol  (loss of hydrogen fluoride)
5. OC/C=C(/F)Cl; barrier 93.3 ± 0.4 kcal/mol   ΔE = 4.2 ± 0.4 kcal/mol
6. OC/C=C(\F)Cl; barrier 96.6 ± 0.4 kcal/mol   ΔE = 4.3 ± 0.4 kcal/mol